Substituent effects on [R]C(C)=NC ([1,2] hydrogen shift), computed (electronic energies, gas phase; closed-shell steps only; lowest routes found; machine-learned potential)

R = phenyl: C/N=C(/C)c1ccccc1 → C=[NH+][C-](C)c1ccccc1

| R | barrier (kJ/mol) | reaction energy (kJ/mol) |
|---|---|---|
| formyl | 262 ± 2 | 34 ± 2 |
| cyano | 285 ± 2 | 99 ± 2 |
| trimethylsilyl | 290 ± 2 | 115 ± 2 |
| 2-thienyl | 292 ± 3 | 114 ± 3 |
| 4-pyridyl | 297 ± 3 | 96 ± 3 |
| phenyl | 298 ± 3 | 107 ± 3 |
| 4-methylphenyl | 298 ± 3 | 109 ± 3 |
| vinyl | 299 ± 2 | 100 ± 2 |
| 4-fluorophenyl | 300 ± 3 | 110 ± 3 |
| H | 314 ± 1 | 154 ± 1 |